Calculated reactions (gas phase, electronic energies; closed-shell steps only; machine-learned potential)

product, barrier (kJ/mol)

Reactions of CC(C=O)(N=O)OC#N
C=C(C=O)N=O.N=C=O	140 ± 3  (loss of isocyanic acid)
CC#[N+][O-].N#COC=O	147 ± 9
C/C(C=O)=N\ON=C=O	150 ± 9  ([3,3] sigmatropic shift)
C/C(C=O)=N/ON=C=O	154 ± 9  ([3,3] sigmatropic shift)
C=C(C=O)OC#N.N=O	184 ± 3
C/C(=C\ON=C=O)N=O	190 ± 9  ([3,3] sigmatropic shift)

Reactions of OCC[SiH2]CCl
C=C.O[SiH2]CCl	158 ± 2  (loss of ethylene)
C[SiH](Cl)CCO	239 ± 2
OCCC[SiH2]Cl	261 ± 2
C=C[SiH2]CCl.O	276 ± 2  (loss of water)
C=[SiH]CCO.Cl	333 ± 9  (loss of hydrogen chloride)
C=O.C[SiH2]CCl	374 ± 2  (loss of formaldehyde)

Reactions of C=C[SiH2]CCl
C=CC[SiH2]Cl	231 ± 2
C=C[SiH](C)Cl	237 ± 2
C[C@H]1[SiH2][C@@H]1Cl	298 ± 2
ClC[SiH]1CC1	303 ± 8
ClCC1C[SiH2]1	319 ± 9
C=C[SiH]=C.Cl	325 ± 8  (loss of hydrogen chloride)
C=C/[SiH]=C\Cl.[H][H]	369 ± 1  (loss of hydrogen)
ClC[SiH]1C=C1.[H][H]	398 ± 1  (loss of hydrogen)

Reactions of CC(=O)C[SiH2]CC(=O)O
CC1(O)C[SiH2]C=C(O)O1	166 ± 3
CC1=C[SiH2]CC(O)(O)O1	180 ± 3
C=C(O)C[SiH2]CC(=O)O	293 ± 3  ([1,3] hydrogen shift)
CC(=O)C[SiH2]C=C=O.O	319 ± 3  (loss of water)
C[SiH2]CC(=O)OC(C)=O	331 ± 3